Easiest reactions found, calculated (electronic energies, gas phase; reactants and products apart; closed-shell steps only)

Start: C=C(C)C/C(CC)=N/C

| product | barrier (kcal/mol) | reaction energy (kcal/mol) |
|---|---|---|
| C=C1CC(CC)N(C)C1 | 69.8 ± 0.7 | -4.2 ± 0.6 |


Start: BrCCCCBr.N[N+]1=C=C([O-])C1

| product | barrier (kcal/mol) | reaction energy (kcal/mol) |
|---|---|---|
| Br.NN1CC(=O)/C1=C/CCCBr | 26.3 ± 0.8 | -36.0 ± 0.8 |


Start: C[C@H]1NC(C)(C)C[Si@H](C)O1

| product | barrier (kcal/mol) | reaction energy (kcal/mol) |
|---|---|---|
| C/C=N/C(C)(C)C[SiH](C)O | 41.2 ± 0.7 | 3.5 ± 0.7 |
| [CH2-][SiH]1OC(C)[NH+]1C(C)(C)C | 93.9 ± 0.7 | 44.7 ± 0.7 |


Start: C=C=C(O)OC(O)=S

| product | barrier (kcal/mol) | reaction energy (kcal/mol) |
|---|---|---|
| C=CC(=O)O.O=C=S | 14.2 ± 0.6 | -60.4 ± 0.6 |
| C=C=C=O.O=C(O)S | 18.0 ± 0.6 | -3.6 ± 0.6 |
| O=C(O)SCC#CO | 25.9 ± 0.6 | -12.7 ± 0.6 |
| C=C=C(O)OC(=O)S | 27.4 ± 0.6 | -8.6 ± 0.6 |
| C=C(C(=O)O)C(O)=S | 37.0 ± 0.7 | -50.9 ± 0.6 |
| C#C[C@]1(O)O[C@]1(O)S | 46.8 ± 0.6 | 16.5 ± 0.6 |


Start: CNN1[C@@H](C)CCC[C@H]1C

| product | barrier (kcal/mol) | reaction energy (kcal/mol) |
|---|---|---|
| C=N.C[C@H]1CCC[C@@H](C)N1 | 65.8 ± 0.7 | -4.0 ± 0.7 |


Start: CCCC(=O)OCOP

| product | barrier (kcal/mol) | reaction energy (kcal/mol) |
|---|---|---|
| C=O.CCCC(=O)OP | 42.2 ± 0.6 | 15.8 ± 0.6 |
| CCCC1(O)OCOP1 | 55.4 ± 0.6 | 3.6 ± 0.6 |
| CCCC1OCOPO1 | 68.2 ± 0.7 | -7.2 ± 0.6 |
| CC/C=C(/O)OCOP | 75.3 ± 0.6 | 28.7 ± 0.6 |
| CCCC(=O)POCO | 75.8 ± 0.6 | 5.7 ± 0.6 |
| CCC=C=O.OCOP | 76.2 ± 0.6 | 39.0 ± 0.6 |


Start: N#CC[C@]1(O)CC[C@@H]1O

| product | barrier (kcal/mol) | reaction energy (kcal/mol) |
|---|---|---|
| C=C=N.O=C1CCC1O | 54.3 ± 0.7 | 41.6 ± 0.6 |
| C=C=N.OC1=CCC1O | 76.6 ± 0.7 | 55.0 ± 0.6 |
| N#CCC(=O)CCCO | 77.3 ± 0.6 | -8.7 ± 0.6 |
| CCC(O)C(=O)CC#N | 78.7 ± 0.6 | -10.4 ± 0.6 |
| N#CCC(O)CCC=O | 81.7 ± 0.6 | -7.3 ± 0.6 |
| CCC(O)(C=O)CC#N | 82.7 ± 0.6 | -10.9 ± 0.6 |


Start: C=C=C1CC1S.CSC(=S)S

| product | barrier (kcal/mol) | reaction energy (kcal/mol) |
|---|---|---|
| C=C(SC(=S)SC)[C@H]1C[C@@H]1S | 19.2 ± 0.8 | -45.5 ± 0.8 |
| C=C(S[C@H](S)SC)C1=C[C@H]1S | 34.0 ± 0.8 | -8.1 ± 0.8 |


Start: C=C(C)/C(=C/C)C(=O)F

| product | barrier (kcal/mol) | reaction energy (kcal/mol) |
|---|---|---|
| CC1=C(C(=O)F)C(C)C1 | 36.1 ± 0.6 | 1.9 ± 0.6 |
| C=C/C(C(=C)C)=C(\O)F | 41.1 ± 0.7 | 21.4 ± 0.6 |
| C=CC(C(=O)F)=C(C)C | 67.4 ± 0.6 | 0.3 ± 0.6 |
| C=C(C)[C@]1(F)C(=O)[C@H]1C | 76.4 ± 0.6 | 42.5 ± 0.6 |


Start: C[C@]1(S)C=CN[C@@H]1CCCl

| product | barrier (kcal/mol) | reaction energy (kcal/mol) |
|---|---|---|
| Cc1cc[nH]c1CCCl.S | 39.2 ± 0.7 | -5.1 ± 0.7 |
| CC1=CC=NC1CCCl.S | 42.3 ± 0.7 | 7.4 ± 0.7 |
| C=C[C@H]1N=CC[C@]1(C)S.Cl | 64.5 ± 0.7 | 14.5 ± 0.7 |
| C/C(=C/C=N)C(S)CCCl | 65.1 ± 0.7 | 8.0 ± 0.7 |
| C.SC1=CC=NC1CCCl | 74.5 ± 0.8 | 7.6 ± 0.7 |


Start: C=C=CCS.C=N/C(Cl)=C\F

| product | barrier (kcal/mol) | reaction energy (kcal/mol) |
|---|---|---|
| C=C1[C@H](CS)CN=C(Cl)[C@@H]1F | 19.1 ± 0.8 | -64.6 ± 0.8 |
| FC1C(Cl)=NCC/C1=C\CS | 20.5 ± 0.8 | -66.1 ± 0.8 |
| C=C1CN=C(Cl)[C@H](F)[C@H]1CS | 21.8 ± 0.9 | -64.0 ± 0.8 |
| C#CC(CS)CN/C(Cl)=C\F | 28.9 ± 0.8 | -23.7 ± 0.8 |
| C=C=CCSC(F)/C(Cl)=N\C | 33.2 ± 0.8 | -27.6 ± 0.8 |


Start: CC(Br)C(Cl)Cl

| product | barrier (kcal/mol) | reaction energy (kcal/mol) |
|---|---|---|
| Br.C=CC(Cl)Cl | 60.5 ± 0.4 | 22.8 ± 0.5 |
| Br.CC=C(Cl)Cl | 61.9 ± 0.4 | 20.6 ± 0.5 |
| C/C(Br)=C\Cl.Cl | 62.9 ± 0.4 | 16.3 ± 0.4 |
| CCC(Cl)(Cl)Br | 78.2 ± 0.4 | 5.2 ± 0.4 |
| CC(Cl)(Br)CCl | 82.2 ± 0.5 | -0.7 ± 0.4 |
| C[C@H](Cl)[C@H](Cl)Br | 87.6 ± 0.5 | 0.2 ± 0.4 |